Calculated reaction energies (electronic energies, gas phase; closed-shell steps only; from a machine-learned potential, ±0.6 kcal/mol)

C[C@H]1[C@H](C)C[Si@H](N)[C@@H]1C

| product | reaction energy (kcal/mol) |
|---|---|
| CC(C)[C@H](C)[C@@H](C)[SiH]=N | +44.2 |